Isomers, calculated energies in eV (electronic energies, gas phase; best shapes found; machine-learned potential, ±0.03 eV)

C=C1OC(C)NC1(C)C < C#CC(C)(C)NC(C)O < C=C1N(C(C)O)C1(C)C
0.00, 1.28, 1.41

C=C=COP(=O)(OC)OC < C#CCOP(=O)(OC)OC < C#CC1OP1(O)(OC)OC < CO[PH]1(OC)OC=C=CO1
0.00, 0.02, 1.90, 2.96